Computed reactions, easiest found (gas phase, no zero-point energy; reactants and products apart; closed-shell steps only)

From C=CCC(N)(CS)C(C)C
  CC(C)[C@@]1(N)CS[C@@H](C)C1   activation energy 53.4 ± 0.7 kcal/mol; energy change -22.6 ± 0.7 kcal/mol
  C=CCC(N)C(C)C.C=S   activation energy 71.0 ± 0.8 kcal/mol; energy change 26.9 ± 0.7 kcal/mol
  C[C@@H]1C[C@H](C)[C@@](N)(CS)C1   activation energy 93.8 ± 0.8 kcal/mol; energy change -19.7 ± 0.7 kcal/mol
  C=CCC(=N)CS.CCC   activation energy 100.9 ± 0.7 kcal/mol; energy change 14.6 ± 0.7 kcal/mol
  CC(C)C1(CS)CCCN1   activation energy 101.0 ± 0.7 kcal/mol; energy change -11.5 ± 0.7 kcal/mol


From C=CC1(C)OCC=C1C
  C[C@@H]1[C@]2(C)C=CO[C@]12C   activation energy 45.0 ± 0.4 kcal/mol; energy change 2.9 ± 0.4 kcal/mol
  C=C.Cc1ccoc1C   activation energy 57.4 ± 0.4 kcal/mol; energy change 5.4 ± 0.4 kcal/mol  (loss of ethylene)
  C[C@@]12[C@H]3CO[C@]1(C)[C@@H]2C3   activation energy 61.7 ± 0.4 kcal/mol; energy change 13.3 ± 0.4 kcal/mol
  C=CC(=C)/C(C)=C\CO   activation energy 67.4 ± 0.4 kcal/mol; energy change 10.7 ± 0.4 kcal/mol
  C.C=Cc1occc1C   activation energy 68.0 ± 0.4 kcal/mol; energy change -1.5 ± 0.4 kcal/mol  (loss of methane)
  C#C.CC1=C(C)OCC1   activation energy 72.7 ± 0.4 kcal/mol; energy change 36.5 ± 0.4 kcal/mol  (loss of acetylene)


From C/C=N\[C@@](C)(Cl)[C@@](C)(F)OC
  C=C/N=C(\C)C(C)(F)OC.Cl   activation energy 42.8 ± 0.8 kcal/mol; energy change 12.2 ± 0.8 kcal/mol  (loss of hydrogen chloride)
  C.C=C/N=C(\Cl)C(C)(F)OC   activation energy 80.1 ± 0.8 kcal/mol; energy change 15.0 ± 0.8 kcal/mol  (loss of methane)


From CC1=NCC(=O)C1=S
  C=C1[N-]CC(=O)C1=[SH+]   activation energy 64.0 ± 2.1 kcal/mol; energy change 44.9 ± 2.2 kcal/mol  ([1,4] hydrogen shift)
  CC1=C([S-])C(=O)C=[NH+]1   activation energy 64.3 ± 2.1 kcal/mol; energy change 16.8 ± 2.1 kcal/mol  ([1,2] hydrogen shift)
  CC1=N[C@@H]2O[C@@H]2C1=S   activation energy 71.5 ± 2.1 kcal/mol; energy change 23.8 ± 0.6 kcal/mol
  C[C@@]12N=CC(=O)[C@@H]1S2   activation energy 80.1 ± 2.2 kcal/mol; energy change 3.0 ± 0.6 kcal/mol
  CC1=NC=C(O)C1=S   activation energy 80.9 ± 0.6 kcal/mol; energy change 8.0 ± 0.6 kcal/mol  ([1,3] hydrogen shift)
  C=C1C(=S)C2(O)CN12   activation energy 96.6 ± 0.6 kcal/mol; energy change 46.6 ± 0.6 kcal/mol


From CC(C)C(=O)C(C)(C)F
  C=C(C)C(=O)C(C)C.F   activation energy 63.0 ± 0.6 kcal/mol; energy change 15.2 ± 0.6 kcal/mol  (loss of hydrogen fluoride)
  CC(=O)C(C)C(C)(C)F   activation energy 80.3 ± 2.1 kcal/mol; energy change -1.4 ± 0.6 kcal/mol
  CC(C)[C@@]1(O)C[C@@]1(C)F   activation energy 80.5 ± 0.6 kcal/mol; energy change 24.5 ± 0.6 kcal/mol
  C=C(C)F.CC(C)C=O   activation energy 87.5 ± 0.6 kcal/mol; energy change 30.4 ± 0.6 kcal/mol
  CC(C)C(C)(C)F.[C-]#[O+]   activation energy 97.5 ± 2.1 kcal/mol; energy change 4.7 ± 0.6 kcal/mol  (loss of carbon monoxide)


From CC(O)=C1COCOC1
  C=C(COCO)C(C)=O   activation energy 40.0 ± 0.4 kcal/mol; energy change -3.8 ± 0.4 kcal/mol
  CC(=O)C1=COCOC1.[H][H]   activation energy 52.5 ± 0.4 kcal/mol; energy change 14.6 ± 0.4 kcal/mol  (loss of hydrogen)
  C=C(COC=O)C(C)O   activation energy 53.2 ± 0.4 kcal/mol; energy change -12.0 ± 0.4 kcal/mol
  CC(=O)C1COCOC1   activation energy 63.9 ± 0.5 kcal/mol; energy change -12.2 ± 0.4 kcal/mol  ([1,3] hydrogen shift)


From N=C/C(Cl)=C/O
  OC1NC=C1Cl   activation energy 42.1 ± 0.4 kcal/mol; energy change 22.8 ± 0.4 kcal/mol  (ring closure (ring of 4))
  N=CC(Cl)[C]O   activation energy 70.8 ± 0.4 kcal/mol; energy change 49.2 ± 0.4 kcal/mol  ([1,2] hydrogen shift)
  N/C=C(/Cl)C=O   activation energy 72.9 ± 0.4 kcal/mol; energy change -9.2 ± 0.4 kcal/mol  ([1,5] hydrogen shift)
  N/C=C(\Cl)C=O   activation energy 75.3 ± 0.5 kcal/mol; energy change -9.1 ± 0.4 kcal/mol  ([1,5] hydrogen shift)
  N=C=C(Cl)CO   activation energy 76.6 ± 0.4 kcal/mol; energy change 19.8 ± 0.4 kcal/mol  ([1,3] hydrogen shift)
  Cl.N=C=C=CO   activation energy 95.9 ± 0.4 kcal/mol; energy change 37.7 ± 0.4 kcal/mol  (loss of hydrogen chloride)
  C#N.O/C=C\Cl   activation energy 100.4 ± 0.4 kcal/mol; energy change 14.2 ± 0.4 kcal/mol  (loss of hydrogen cyanide)


From C#C/C(Br)=C/O.CC(Br)NCO
  C=C=C(Br)[C@@H](O)N(CO)[C@H](C)Br   activation energy 44.4 ± 0.9 kcal/mol; energy change -15.6 ± 0.8 kcal/mol  (addition)
  C=C=C(Br)[C@@H](O)OCN[C@H](C)Br   activation energy 50.2 ± 0.9 kcal/mol; energy change -15.9 ± 0.9 kcal/mol  (addition)
  CC(Br)NCOC=C=C(Br)CO   activation energy 60.7 ± 0.8 kcal/mol; energy change -7.7 ± 0.8 kcal/mol  (addition)